[1,2] hydrogen shift, calculated (gas phase, electronic energies; closed-shell steps only; machine-learned potential)

(barrier, reaction energy; kJ/mol)
C#CC/C=C/C=N\S | C#CC/C=C/C=[NH+]\[S-] | 208 ± 2 | +12 ± 2
C=C/C=N\O | C=C/C=[NH+]\[O-] | 239 ± 2 | +37 ± 2
Br/N=C\C=C\Cc1ccccc1 | BrN[C]/C=C/Cc1ccccc1 | 253 ± 4 | +86 ± 4
Fc1ccc(/C=C/C=N\[SiH3])cc1 | Fc1ccc(/C=C/[CH-][NH+]=[SiH2])cc1 | 265 ± 4 | +103 ± 4
C=C/C=N\CC(C)=O | C=C/C=[NH+]\C=C(\C)[O-] | 268 ± 2 | +27 ± 2
CC/C=C/C=N/[SiH3] | CC/C=C/[CH-][NH+]=[SiH2] | 268 ± 2 | +112 ± 2
CN(C)/C=C/C=N\C(F)F | CN(C)/C=C/[C]NC(F)F | 336 ± 3 | +142 ± 3
OB(O)/C=C/C=N\C(F)F | O[B-](O)=C/C=C\[NH+]=C(F)F | 338 ± 3 | +148 ± 3
ClC/C=C\C=N/c1cccs1 | ClC/C=C\[C]Nc1cccs1 | 341 ± 3 | +150 ± 3
CC#C/N=C\C=C\CCl | CC#CN[C]/C=C/CCl | 368 ± 3 | +169 ± 3